Calculated reaction path (electronic energies, gas phase; from a machine-learned potential, ±0.5 kcal/mol)

OCC=C=CCS → OC/C=C/C1CS1

15
reactant, positions in Å
O -0.912 0.862 -1.648
C 0.049 1.822 -1.249
C 0.631 1.420 0.072
C 0.131 0.476 0.826
C -0.365 -0.502 1.535
C -0.028 -1.957 1.347
S 1.064 -2.316 -0.048
H -1.324 1.173 -2.456
H 0.862 1.889 -1.980
H -0.403 2.816 -1.165
H 1.527 1.942 0.387
H -1.104 -0.278 2.297
H 0.489 -2.343 2.225
H -0.953 -2.524 1.243
H 0.374 -1.605 -0.949

15
transition state, 36 kcal/mol above the reactant
O -0.967 0.936 -1.953
C -0.046 1.832 -1.366
C 0.341 1.328 -0.022
C 0.138 0.033 0.373
C -0.159 -0.616 1.518
C 0.040 -2.093 1.508
S 0.948 -2.506 0.010
H -1.082 1.178 -2.872
H 0.855 1.934 -1.984
H -0.475 2.835 -1.255
H 0.946 1.991 0.586
H -0.583 -0.117 2.381
H 0.645 -2.389 2.370
H -0.913 -2.618 1.577
H 0.349 -0.849 -0.434

15
product, -17 kcal/mol relative to the reactant
O -1.093 1.049 -2.090
C -0.296 1.897 -1.284
C 0.272 1.121 -0.144
C 0.099 -0.188 0.040
C 0.666 -0.912 1.187
C -0.022 -2.113 1.714
S 1.508 -2.501 0.831
H -1.387 1.551 -2.850
H 0.525 2.328 -1.867
H -0.889 2.730 -0.891
H 0.861 1.693 0.564
H 1.199 -0.307 1.909
H 0.004 -2.285 2.780
H -0.930 -2.421 1.213
H -0.476 -0.765 -0.674

Bond lengths, start to saddle to product (Å; atoms in order): S7–H15 1.34, 1.82, 3.04; C4–H15 2.75, 1.21, 1.08; C5–S7 2.80, 2.66, 1.83